Isomers by computed energy, eV (gas phase, no zero-point energy; best shapes found)

isomer,energy
CNOC(N)C1=NOCC1,0.00
C=C/C(=N\O)C(N)ONC,0.42 ± 0.03
C/C=C(\N=O)C(N)ONC,0.98 ± 0.03

isomer,energy
C=CC(C)C(=C=O)CC,0.00
C=C1C(O)=C(CC)C1C,0.28 ± 0.02
C=C=C(O)/C(=C/C)CC,0.69 ± 0.02
CC[C@@]12C[C@@H]1C(C)=C2O,1.08 ± 0.02

isomer,energy
CC1C=CC(=O)O1,0.00
CC1OC=CC1=O,0.52 ± 0.01
CCC(=O)C=C=O,0.65 ± 0.01
CC(=O)CC=C=O,0.89 ± 0.01
CC(=O)/C=C\C=O,0.98 ± 0.01
O=C1C[C@@H]2O[C@@H]2C1,1.05 ± 0.01
C[C@@H]1O[C@@H]1C=C=O,2.01 ± 0.01
CC(O)C=C=C=O,2.09 ± 0.01

isomer,energy
CC(C)B(O)C1[SiH2]S1,0.00
CC(C)B(O)C([SiH3])=S,1.08 ± 0.03
CC(C)C(=S)B(O)[SiH3],1.38 ± 0.03
CC(C)B(O)C(=[SiH2])S,1.52 ± 0.03